Easiest reactions found, calculated (gas phase, electronic energies; relative to separate molecules; products apart, ions in contact; closed-shell steps only; from a machine-learned potential)

{
 "reactant": "C=C=CC(C)(CC)NC",
 "reactions_kj_mol": [
  {
   "product": "C#CC.CC/C(C)=N/C",
   "reaction_energy": 61,
   "barrier": 198,
   "error": 3
  },
  {
   "product": "C#CC.CC/C(C)=N\\C",
   "reaction_energy": 65,
   "barrier": 202,
   "error": 3
  },
  {
   "product": "C=C[C@@H]1N(C)[C@@]1(C)CC",
   "reaction_energy": -12,
   "barrier": 247,
   "error": 9
  },
  {
   "product": "C=C=CC(=C)CC.CN",
   "reaction_energy": 66,
   "barrier": 299,
   "error": 3,
   "type": "loss of methylamine"
  },
  {
   "product": "C=C=C/C(C)=N/C.CC",
   "reaction_energy": 49,
   "barrier": 424,
   "error": 3,
   "type": "loss of ethane"
  },
  {
   "product": "C=C=C/C(C)=N\\C.CC",
   "reaction_energy": 51,
   "barrier": 437,
   "error": 3,
   "type": "loss of ethane"
  }
 ]
}

* * *

{
 "reactant": "CC[C@@]1(C)CC(=N)[C@H]1C",
 "reactions_kj_mol": [
  {
   "product": "C=C(C)CC.CC=C=N",
   "reaction_energy": 126,
   "barrier": 247,
   "error": 3,
   "type": "retro-[2+2] cycloaddition"
  },
  {
   "product": "CCC(C)(C)C(C)C#N",
   "reaction_energy": -85,
   "barrier": 350,
   "error": 3
  }
 ]
}

* * *

{
 "reactant": "CC(C)NC(C)(C)C=O",
 "reactions_kj_mol": [
  {
   "product": "CC(C)[NH2+]C(C)(C)[C-]=O",
   "reaction_energy": 248,
   "barrier": 252,
   "error": 3,
   "type": "[1,3] hydrogen shift"
  },
  {
   "product": "CC(C)=NC(C)C.[C-]#[O+].[H][H]",
   "reaction_energy": 113,
   "barrier": 288,
   "error": 3
  },
  {
   "product": "C[C@@H]1C[C@H](O)C(C)(C)N1",
   "reaction_energy": -38,
   "barrier": 333,
   "error": 3
  }
 ]
}

* * *

{
 "reactant": "C=CC/C=C/Br.CC#CC(C)=O",
 "reactions_kj_mol": [
  {
   "product": "C=C/C=C/[C@@H](Br)[C@@](C)(O)C#CC",
   "reaction_energy": -85,
   "barrier": 135,
   "error": 4,
   "type": "addition"
  },
  {
   "product": "C=CCC(CBr)OC(=C)C#CC",
   "reaction_energy": -34,
   "barrier": 171,
   "error": 4,
   "type": "addition"
  },
  {
   "product": "C=C(C/C=C/Br)C(C)=C=C(C)O",
   "reaction_energy": -80,
   "barrier": 224,
   "error": 4,
   "type": "addition"
  }
 ]
}

* * *

{
 "reactant": "CSC1(Br)CCC1(O)O",
 "reactions_kj_mol": [
  {
   "product": "Br.CSC1=CCC1(O)O",
   "reaction_energy": 103,
   "barrier": 175,
   "error": 3,
   "type": "loss of hydrogen bromide"
  },
  {
   "product": "CSC1(Br)CCC1=O.O",
   "reaction_energy": 35,
   "barrier": 191,
   "error": 3,
   "type": "loss of water"
  },
  {
   "product": "CSC(Br)CCC(=O)O",
   "reaction_energy": -111,
   "barrier": 225,
   "error": 3
  },
  {
   "product": "CSC1(Br)CC=C1O.O",
   "reaction_energy": 96,
   "barrier": 326,
   "error": 3,
   "type": "loss of water"
  },
  {
   "product": "C[SH+]C1=CCC1(O)O.[Br-]",
   "reaction_energy": 178,
   "barrier": 342,
   "error": 3,
   "type": "loss of bromide"
  }
 ]
}

* * *

{
 "reactant": "CSNCCC=N",
 "reactions_kj_mol": [
  {
   "product": "C.N=CC/C=[NH+]\\[S-]",
   "reaction_energy": 68,
   "barrier": 263,
   "error": 9,
   "type": "loss of methane"
  },
  {
   "product": "CSNC/C=C/N",
   "reaction_energy": 9,
   "barrier": 281,
   "error": 2,
   "type": "[1,3] hydrogen shift"
  },
  {
   "product": "C#N.CCNSC",
   "reaction_energy": 34,
   "barrier": 438,
   "error": 2,
   "type": "loss of hydrogen cyanide"
  }
 ]
}

* * *

{
 "reactant": "C=C(O)[SiH](C)C(=O)CS",
 "reactions_kj_mol": [
  {
   "product": "C[Si@@H]1C(=O)CS[C@@]1(C)O",
   "reaction_energy": -59,
   "barrier": 164,
   "error": 3
  },
  {
   "product": "C=C(O)[SiH](C)SCC=O",
   "reaction_energy": -73,
   "barrier": 242,
   "error": 3
  },
  {
   "product": "CC(=O)[SiH](C)C(=O)CS",
   "reaction_energy": -21,
   "barrier": 260,
   "error": 3,
   "type": "[1,3] hydrogen shift"
  },
  {
   "product": "C=C(O)/[Si](C)=C(\\O)CS",
   "reaction_energy": 104,
   "barrier": 269,
   "error": 3,
   "type": "[1,3] hydrogen shift"
  },
  {
   "product": "C#C[SiH](C)C(=O)CS.O",
   "reaction_energy": 89,
   "barrier": 335,
   "error": 3,
   "type": "loss of water"
  },
  {
   "product": "C=C(O)[SiH](C)C#[O+].C[S-]",
   "reaction_energy": 263,
   "barrier": 350,
   "error": 9
  },
  {
   "product": "C=C(O)[SiH](C)C=O.C=S",
   "reaction_energy": 144,
   "barrier": 494,
   "error": 3
  }
 ]
}

* * *

{
 "reactant": "CSS[SiH](C)C",
 "reactions_kj_mol": [
  {
   "product": "CS[Si](C)(C)S",
   "reaction_energy": -94,
   "barrier": 244,
   "error": 2
  },
  {
   "product": "C=[SiH]C.CSS",
   "reaction_energy": 294,
   "barrier": 329,
   "error": 2
  },
  {
   "product": "C=[Si](C)SSC.[H][H]",
   "reaction_energy": 243,
   "barrier": 365,
   "error": 2,
   "type": "loss of hydrogen"
  },
  {
   "product": "C[SiH](C)SCS",
   "reaction_energy": 35,
   "barrier": 372,
   "error": 2
  }
 ]
}